Computed activation energies (gas phase, electronic energies; closed-shell steps only)

C/N=C(/CO)OC(=O)O

| product | barrier (kcal/mol) |
|---|---|
| CNC(=O)CO.O=C=O | 35.9 ± 0.6 |
| C/N=C1/COC(O)(O)O1 | 43.1 ± 0.6 |
| CN/C(=C/O)OC(=O)O | 67.9 ± 0.6 |

C[BH2-]/[O+]=C(/Cl)CC1CO1

| product | barrier (kcal/mol) |
|---|---|
| C[BH2-]/[O+]=C(Cl)\C=C/CO | 53.4 ± 0.6 |
| CBO[C@@]1(Cl)C[C@@H](C)O1 | 60.4 ± 0.6 |
| CC[BH2-]/[O+]=C(/Cl)CC=O | 64.4 ± 0.7 |

C=CN(N)/C=C\N

| product | barrier (kcal/mol) |
|---|---|
| C/C=[N+](\N)[CH-]C=N | 45.5 ± 0.6 |
| C#C.NC/C=N/N | 72.5 ± 0.5 |

C=C(C)C(O)(Cl)NOC

| product | barrier (kcal/mol) |
|---|---|
| C=C(C)C(=O)NOC.Cl | 14.3 ± 0.6 |
| C=C(C)/C(O)=N\OC.Cl | 24.2 ± 0.6 |
| C=C(C)C(=O)Cl.CON | 38.5 ± 0.6 |
| C=C(C)/C(Cl)=N\OC.O | 63.2 ± 0.6 |

C[C@@H]1C[C@H](N)C[C@H]1O

| product | barrier (kcal/mol) |
|---|---|
| CC1=CCC(N)C1.O | 68.8 ± 0.6 |
| C[C@@H]1CC=C[C@H]1O.N | 69.9 ± 0.6 |
| C[C@H]1C=C[C@@H](N)C1.O | 70.9 ± 0.6 |
| C[C@@H](N)C[C@@H](C)C=O | 82.8 ± 0.6 |
| CC(C)C(O)CC=N | 98.6 ± 0.6 |

CC#CC(C=C=NF)CC

| product | barrier (kcal/mol) |
|---|---|
| CC#C[C@@H](CC)[C@H](F)C#N | 28.1 ± 2.1 |
| CC#C[C@@H](CC)[C@@H]1N=C1F | 28.7 ± 2.2 |
| CC#C/C(=C\C#N)CC.F | 36.7 ± 2.1 |
| C=C=C1[C@@H](/C=N\F)[C@H]1CC | 52.9 ± 0.7 |